[3,3] sigmatropic shift, calculated (gas phase, electronic energies; closed-shell steps only; ±0.7 kcal/mol)

(reaction energy, barrier; kcal/mol)
- C=CCC(N)=C=C=S → C=CCC(=S)C#CN: 12.9, 43.1
- C=CN(C)C#CCN1C=CC1 → C=C=C(C1C=NC1)N(C)C=C: -15.8, 31.2
- C=C1SC=CCC1=S → C=C=C1CC(C=S)S1: 33.9, 60.5
- C=C=C(CC)SC(N)C(=C)O → C=C(C/C(O)=C\N)C(=S)CC: -14.5, 24.9
- C=C1SC=CCC1=S → C=CC1CC(=C=S)S1: 25.6, 72.6
- C=CCOC(P)=C=C(O)F → C=CC/C(C(=O)P)=C(/O)F: -48.9, 25.8
- C/C=C(/C)COC=S → C=C(C)C(C)SC=O: -11.8, 31.9
- CC(=S)[C@@](C)(O)[C@H]1C=C1C → C/C(O)=C(/C)SC1(C)C=C1: 6.4, 30.1
- C=C=C(NC=O)C(C)(Cl)OC → COC(C)(Cl)C#CCOC=N: 19.1, 51.7
- CCC1=CC1O/C=N/C → CCC1=CC1N(C)C=O: -16.8, 25.0
- CCC1=CC1O/C=N/C → CCC1(N(C)C=O)C=C1: -12.6, 23.9
- CC(=S)[C@@](C)(O)[C@H]1C=C1C → CC1=CC1S/C(C)=C(\C)O: 3.6, 27.8